Retro-[4+2] cycloaddition, calculated (gas phase, electronic energies; products apart; closed-shell steps only)

reaction energy in kcal/mol
NP1C=C=CCN1S | C#CC=C.N/P=N/S | 13.1 ± 0.6
C[C@@H]1C2=C[C@H]2O[C@]1(C)N=O | CC(=O)N=O.CC=C1C=C1 | 15.8 ± 2.1
NP1C=C=CCN1S | C#C/C=P\N.C=NS | 21.4 ± 0.6
CC1=NC(C)OCO1 | C/C=N/C(C)=O.C=O | 22.9 ± 0.6
C=C1CSC=C=N1 | C=C=C.N#CC=S | 9.4 ± 0.5
O=CC1=C=COCC1 | C#CC(=C)C=O.C=O | 9.9 ± 0.3
CC1(C)CC=CSS1 | C=CC=S.CC(C)=S | 40.5 ± 0.6
O=C1C[C@@H]2C=C[C@H]1CC2 | C=C.O=C1C=CC=CC1 | 34.0 ± 0.4
O=CC1=NCCSC1 | C=NC(=C)C=O.C=S | 48.7 ± 0.6
C=C1CSC=C=N1 | C#CN=C=C.C=S | 44.3 ± 0.5
C=C1CNC(Cl)=CS1 | C=C=C.N=C(Cl)C=S | 48.3 ± 0.6
C=C(C)C1CN=CCC1=O | C=C(C)C=C=O.C=CN=C | 44.5 ± 0.7